Computed activation energies (gas phase, electronic energies; closed-shell steps only; from a machine-learned potential, ±0.5 kcal/mol)

C(=C/[SH:2])/[O-:1] → C(=C/[S-:2])/[OH:1] ([1,4] hydrogen shift): broken S2-H3; formed O1-H3; barrier 2 kcal/mol

[O-]/[CH:2]=[CH:1]\[SH:3] → O=[C:2]=[CH2:1].[SH-:3] (loss of ketene): broken C1-S3, C2-H4; formed C1-H4; barrier 54 kcal/mol

S/C=[CH:1]\[O-:2] → S/C=[C-:1]\[OH:2] ([1,2] hydrogen shift): broken C1-H3; formed O2-H3; barrier 68 kcal/mol

* * *

C/[CH:1]=[CH:2]\[O-] → C[C:1]#[C:2][O-].[H:3][H:4] (loss of hydrogen): broken C1-H3, C2-H4; formed H3-H4; barrier 61 kcal/mol

C/[CH:1]=[CH:2]\[O-] → C[CH2:1][C-:2]=O ([1,2] hydrogen shift): broken C2-H3; formed C1-H3; barrier 66 kcal/mol

C/C=[CH:1]\[O-:2] → C/C=[C-:1]\[OH:2] ([1,2] hydrogen shift): broken C1-H3; formed O2-H3; barrier 70 kcal/mol

C(=[CH:1]/[CH3:3])/[O-:2] → C(=[CH-:1])[O:2][CH3:3] ([1,3] shift of a group): broken C1-C3; formed O2-C3; barrier 97 kcal/mol

C/[CH:1]=C\[O-:2] → C/[C-:1]=C\[OH:2] (rearrangement): broken C1-H3; formed O2-H3; barrier 100 kcal/mol

* * *

[O-]/C=[CH:1]/C[OH:2] → O=C[CH2:1]C[O-:2] ([1,3] hydrogen shift): broken O2-H3; formed C1-H3; barrier 35 kcal/mol

C(=C\[O-:1])/C[OH:2] → C(=C\[OH:1])/C[O-:2] ([1,5] hydrogen shift): broken O2-H3; formed O1-H3; barrier 59 kcal/mol

OC/[CH:1]=C/[O-:2] → OC/[C-:1]=C/[OH:2] ([1,3] hydrogen shift): broken C1-H3; formed O2-H3; barrier 62 kcal/mol

* * *

Clc1ccc(/[CH:1]=C/[O-:2])cc1 → Clc1ccc(/[C-:1]=C/[OH:2])cc1 ([1,3] hydrogen shift): broken C1-H3; formed O2-H3; barrier 62 kcal/mol

Clc1ccc(/C=[CH:1]/[O-:2])cc1 → Clc1ccc(/C=[C-:1]/[OH:2])cc1 ([1,2] hydrogen shift): broken C1-H3; formed O2-H3; barrier 72 kcal/mol